Calculated reactions (gas phase, electronic energies; relative to separate molecules; closed-shell steps only; ±3 kJ/mol)

product, barrier (kJ/mol)

# CC#C/C(N)=N/C(C)O
CC#CC(=N)/N=C/C.O	125
CC#CC(=N)/N=C\C.O	146
CC#CC(=N)N.CC=O	185
C.CC#CC(=N)/N=C/O	246
C=C/N=C(\N)C#CC.O	299
C=C=C=C=NC(C)O.N	313

* * *

# C=C/N=C(\C)S.S=C1CCCO1
C=CN(SC1CCCO1)C(=C)S	225

* * *

# NC1=NCCOC1
N=C1COCCN1	196
C=NC(=C)N.C=O	257
C=C/N=C(/N)CO	332
CC1N=C(N)CO1	353
N=C1COCC=N1.[H][H]	406
COCCN=C=N	420
NCC1=NCCO1	443

* * *

# C/N=C(\CS)NO
CN/C(CS)=N/O	188
C=NC(=C)NO.S	273
C[N-]/C(=C/S)[NH2+]O	284

* * *

# C=C(CC)C(C)(C)C(C)Cl
C=CC(C)(C)C(=C)CC.Cl	220
C=C(CC)C(C)(Cl)C(C)C	260
C=CCl.CCC(C)=C(C)C	260
CC[C@@H]1CC[C@H](Cl)C1(C)C	453
C=C(C)C(C)Cl.C=CCC	476

* * *

# CN(C)SSC#N
CN(C)SN=C=S	167
C#N.C=[N+](C)S[S-]	277